Calculated reaction path (gas phase, electronic energies; ±3 kJ/mol)

C[C@@H]1C(=O)[C@@H]1[C@H](F)SN → C/C=C(O)/C=C(/F)SN

Reactant (Å):
C -1.681 -1.164 -1.370
C -0.433 -1.448 -0.570
C -0.450 -1.351 0.890
O -0.924 -1.722 1.925
C 0.333 -0.307 0.206
C -0.171 1.098 0.168
F -0.007 1.596 -1.122
S 0.597 2.170 1.380
N 2.232 1.759 1.179
H -2.345 -0.482 -0.841
H -2.232 -2.087 -1.545
H -1.430 -0.717 -2.330
H 0.250 -2.171 -1.000
H 1.411 -0.394 0.187
H -1.236 1.162 0.404
H 2.636 1.448 2.049
H 2.760 2.533 0.805

Transition state (Å), 175 kJ/mol above it:
C -1.525 -2.602 -0.699
C -0.499 -1.554 -0.899
C -0.598 -0.306 -0.310
O -1.541 0.062 0.503
C 0.340 0.719 -0.633
C -0.001 1.911 0.065
F 0.233 3.062 -0.639
S 0.535 1.981 1.750
N 2.203 1.664 1.622
H -2.468 -2.143 -0.409
H -1.230 -3.274 0.112
H -1.648 -3.209 -1.594
H 0.403 -1.770 -1.456
H 1.080 0.643 -1.416
H -1.197 1.377 0.363
H 2.469 0.881 2.201
H 2.750 2.479 1.856

Product (Å), at -68 kJ/mol:
C -1.533 -2.651 -0.940
C -0.649 -1.492 -1.253
C -0.411 -0.467 -0.415
O -0.991 -0.460 0.817
C 0.479 0.606 -0.828
C 0.847 1.715 -0.173
F 1.755 2.525 -0.757
S 0.200 2.347 1.317
N 1.591 2.337 2.296
H -1.998 -2.533 0.035
H -0.967 -3.583 -0.942
H -2.319 -2.751 -1.689
H -0.153 -1.461 -2.214
H 0.920 0.478 -1.808
H -0.757 0.360 1.272
H 1.497 1.688 3.062
H 1.793 3.265 2.639

Changing bonds at start, saddle and product (Å; atoms numbered as listed): C2–C5 1.58, 2.44, 2.42; C6–H15 1.09, 1.34, 2.55; O4–H15 3.28, 1.37, 0.97


COCC(=O)C1CS1 → COCC(=O)/C=C/S

Reactant (Å):
C 2.291 1.452 0.390
O 1.318 1.130 1.368
C 0.059 0.910 0.821
C -0.091 -0.405 0.075
O 0.807 -1.199 -0.062
C -1.471 -0.654 -0.468
C -1.742 -1.955 -1.110
S -2.464 -1.795 0.543
H 3.209 1.676 0.925
H 1.984 2.334 -0.179
H 2.461 0.617 -0.287
H -0.233 1.719 0.135
H -0.665 0.902 1.638
H -2.019 0.216 -0.808
H -2.455 -1.981 -1.920
H -0.904 -2.634 -1.171

Transition state (Å), 214 kJ/mol above it:
C 2.407 1.385 -0.386
O 1.691 1.312 0.834
C 0.329 1.096 0.654
C -0.037 -0.332 0.272
O 0.806 -1.185 0.044
C -1.468 -0.616 0.211
C -1.931 -1.914 -0.153
S -3.584 -2.502 0.048
H 3.439 1.600 -0.129
H 2.016 2.195 -1.010
H 2.357 0.444 -0.933
H -0.092 1.768 -0.109
H -0.168 1.330 1.597
H -2.183 0.177 0.390
H -2.346 -1.757 -1.215
H -1.151 -2.667 -0.221

Product (Å), at -3 kJ/mol:
C 2.566 1.307 -0.020
O 1.806 1.098 1.157
C 0.442 0.990 0.904
C 0.010 -0.312 0.247
O 0.798 -1.183 -0.054
C -1.446 -0.421 0.004
C -1.938 -1.518 -0.586
S -3.624 -1.740 -0.940
H 3.593 1.463 0.297
H 2.214 2.198 -0.548
H 2.515 0.444 -0.683
H 0.079 1.815 0.273
H -0.078 1.066 1.861
H -2.089 0.397 0.307
H -3.511 -2.964 -1.461
H -1.254 -2.308 -0.868

Changing bonds at start, saddle and product (Å; atoms numbered as listed): C6–S8 1.82, 2.84, 2.72; C7–H15 1.08, 1.15, 2.31; S8–H15 2.47, 1.92, 1.34


C=C(Cl)CO/C=C/C(F)F → C=C(Cl)CC(C=O)C(F)F ([3,3] sigmatropic shift)

Reactant (Å):
C -1.383 -2.407 0.246
C -0.494 -1.854 1.065
C -0.663 -0.521 1.722
O 0.346 0.403 1.336
C 0.230 0.853 0.065
C 1.211 1.529 -0.527
Cl 0.988 -2.660 1.451
C 1.063 2.085 -1.896
F 2.036 1.591 -2.714
F -0.132 1.737 -2.446
H -2.294 -1.873 0.012
H -1.226 -3.379 -0.195
H -0.569 -0.615 2.801
H -1.652 -0.127 1.478
H -0.710 0.654 -0.435
H 2.148 1.712 -0.022
H 1.136 3.172 -1.937

Transition state (Å), 121 kJ/mol above it:
C -0.255 -1.279 -0.234
C -0.030 -1.397 1.120
C -0.764 -0.617 2.016
O -0.128 1.081 1.658
C -0.220 1.317 0.398
C 0.632 0.710 -0.507
Cl 1.527 -1.966 1.638
C 0.557 1.023 -1.965
F 1.011 -0.036 -2.693
F -0.730 1.248 -2.344
H -1.250 -1.020 -0.567
H 0.379 -1.777 -0.951
H -0.521 -0.632 3.065
H -1.797 -0.424 1.769
H -1.108 1.833 0.024
H 1.590 0.347 -0.159
H 1.144 1.891 -2.263

Product (Å), at -80 kJ/mol:
C -0.255 -0.731 -0.315
C -0.309 -1.351 1.045
C -1.397 -1.478 1.797
O 0.674 2.723 0.520
C 0.144 1.640 0.501
C 0.650 0.499 -0.365
Cl 1.219 -1.942 1.633
C 0.826 1.010 -1.778
F 1.437 0.071 -2.543
F -0.394 1.245 -2.339
H -1.269 -0.459 -0.609
H 0.112 -1.465 -1.034
H -1.365 -1.944 2.769
H -2.344 -1.115 1.425
H -0.743 1.430 1.123
H 1.647 0.240 -0.002
H 1.403 1.930 -1.824

Bond lengths, start to saddle to product (Å; atoms in order): C3–O4 1.42, 1.85, 4.86; C1–C6 4.78, 2.20, 1.53